Loss of ketene: 5 computed examples (gas phase, electronic energies; products apart; closed-shell steps only; ±0.6 kcal/mol)

reaction energy in kcal/mol
C/N=C(\CCO)CC(C)=O → C/N=C(/C)CCO.C=C=O: 30.2
CC[C@@H]1N[C@]1(F)C(C)=O → C=C=O.CC[C@@H]1N[C@H]1F: 31.8
C/N=C(\C)OC(C)=O → C=C=O.CNC(C)=O: 15.4
C=C=C(CC)NOC(=C)O → C=C=C(CC)NO.C=C=O: 14.5
C/N=C\CC(C)=O → C=C=O.C=CNC: 27.3